Calculated reactions (gas phase, electronic energies; closed-shell steps only)

reaction, barrier (kcal/mol)
S=C=CC(=S)Br >> S=C1C=C(Br)S1  10.7 ± 0.4
S=C=CC(=S)Br >> Br.S=C=C=C=S  37.0 ± 0.4
S=C=CC(=S)Br >> S=C=C=C(S)Br  45.1 ± 0.4
S=C=CC(=S)Br >> S=CC1=C(Br)S1  53.7 ± 0.4
S=C=CC(=S)Br >> S=C(Br)C#CS  61.5 ± 0.4
CCC1=CSCCS1 >> C=C.CCC(=S)C=S  49.6 ± 0.6
CCC1=CSCCS1 >> CCC1[C]SCCS1  63.2 ± 0.6
CCC1=CSCCS1 >> C=CSC(C=S)CC  74.4 ± 0.6
CCC1=CSCCS1 >> C=CSCC(=S)CC  74.5 ± 0.6
CC1CCN/C1=C\F >> C=CC(C)C(=N)CF  76.8 ± 2.1
CC1CCN/C1=C\F >> CC1CC=[NH+][C-]1CF  78.5 ± 0.6
CC1CCN/C1=C\F >> CC1=C([CH-]F)[NH2+]CC1  83.0 ± 0.6
CC1CCN/C1=C\F >> C[C@H]1[C@H]2CN[C@@]12CF  92.7 ± 2.1
CC1CCN/C1=C\F >> C=N/C(=C\F)C(C)C  112.9 ± 0.6
C=C(C)C(C)(CS)CBr >> C=S.CC(C)=C(C)CBr  36.1 ± 0.6
C=C(C)C(C)(CS)CBr >> C[C@H]1CSC[C@@]1(C)CBr  60.4 ± 2.1
C=C(C)C(C)(CS)CBr >> C=C(C)C(Br)(CC)CS  61.4 ± 0.7
C=C(C)C(C)(CS)CBr >> C=C(C)C(C)CBr.C=S  81.5 ± 0.6
C=C(C)C(C)(CS)CBr >> CC1(C)CC1(CS)CBr  81.5 ± 2.1
C=C(CCC)[SiH2]CP >> C=C([SiH3])CCC.C=P  67.2 ± 0.6
C=C(CCC)[SiH2]CP >> CCCC1CPC[SiH2]1  75.5 ± 0.6
O=C(O)CC(=O)CF >> C=C(O)CF.O=C=O  29.2 ± 0.6
O=C(O)CC(=O)CF >> O=C(O)/C=C(\O)CF  64.3 ± 0.6
O=C(O)CC(=O)CF >> O=C1COC(O)(F)C1  78.6 ± 0.6